Computed reactions, easiest found (gas phase, electronic energies; reactants and products apart; closed-shell steps only)

reactant: COCCC(=O)CB(O)O
product: COCC/C(O)=C\B(O)O
barrier: 71.1 ± 0.7 kcal/mol
reaction energy: 9.5 ± 0.7 kcal/mol

reactant: COCCC(=O)CB(O)O
product: COC/C=C(\O)CB(O)O
barrier: 79.4 ± 0.7 kcal/mol
reaction energy: 11.9 ± 0.7 kcal/mol

reactant: COCCC(=O)CB(O)O
product: C=C=O.CCOC.O=BO
barrier: 82.9 ± 0.7 kcal/mol
reaction energy: 58.0 ± 0.7 kcal/mol

reactant: COCCC(=O)CB(O)O
product: C.O=CCC(=O)CB(O)O
barrier: 97.4 ± 2.1 kcal/mol
reaction energy: 4.3 ± 0.7 kcal/mol

reactant: CCC/C=C(\C)C(=S)CS
product: C/C(=C(/S)CS)[C@H]1C[C@H]1C
barrier: 48.4 ± 0.7 kcal/mol
reaction energy: 11.8 ± 0.7 kcal/mol

reactant: CCC/C=C(\C)C(=S)CS
product: C=S.CCCCC(C)=C=S
barrier: 52.4 ± 0.7 kcal/mol
reaction energy: 34.4 ± 0.7 kcal/mol

reactant: COCCC(C)=O
product: C=CC(C)=O.CO
barrier: 56.4 ± 0.3 kcal/mol
reaction energy: 16.1 ± 0.3 kcal/mol

reactant: COCCC(C)=O
product: C=C.COC(C)=O
barrier: 65.1 ± 0.3 kcal/mol
reaction energy: 5.4 ± 0.3 kcal/mol

reactant: COCCC(C)=O
product: COC/C=C(\C)O
barrier: 67.7 ± 0.3 kcal/mol
reaction energy: 11.5 ± 0.3 kcal/mol

reactant: COCCC(C)=O
product: C=C(O)CCOC
barrier: 69.0 ± 0.3 kcal/mol
reaction energy: 9.5 ± 0.3 kcal/mol

reactant: COCCC(C)=O
product: COC/C=C(/C)O
barrier: 69.2 ± 0.3 kcal/mol
reaction energy: 7.4 ± 0.3 kcal/mol

reactant: COCCC(C)=O
product: C=COC.CC=O
barrier: 75.1 ± 0.3 kcal/mol
reaction energy: 26.0 ± 0.3 kcal/mol

reactant: COCCC(C)=O
product: CC1(O)CCOC1
barrier: 79.8 ± 0.3 kcal/mol
reaction energy: -5.6 ± 0.3 kcal/mol

reactant: COCCC(C)=O
product: C=C=O.CCOC
barrier: 89.0 ± 0.3 kcal/mol
reaction energy: 27.7 ± 0.3 kcal/mol

reactant: COCCC(C)=O
product: C=O.CCC(C)=O
barrier: 89.4 ± 2.0 kcal/mol
reaction energy: 8.5 ± 0.3 kcal/mol

reactant: COCCC(C)=O
product: C.COCC=C=O
barrier: 90.9 ± 0.3 kcal/mol
reaction energy: 26.3 ± 0.3 kcal/mol

reactant: COCCC(C)=O
product: CCC(=O)CCO
barrier: 95.0 ± 0.3 kcal/mol
reaction energy: -12.1 ± 0.3 kcal/mol

reactant: COCCC(C)=O
product: C.O=C1CCOC1
barrier: 97.4 ± 0.3 kcal/mol
reaction energy: 4.6 ± 0.3 kcal/mol

reactant: COCCC(C)=O
product: COC(C)C(C)=O
barrier: 101.0 ± 0.3 kcal/mol
reaction energy: -1.0 ± 0.3 kcal/mol

reactant: CC(=O)CS(C)(=O)=O
product: C/C(O)=C/S(C)(=O)=O
barrier: 54.7 ± 0.6 kcal/mol
reaction energy: 2.9 ± 0.6 kcal/mol

reactant: CC(=O)CS(C)(=O)=O
product: C=S(C)(=O)OC(C)=O
barrier: 55.0 ± 0.6 kcal/mol
reaction energy: 39.8 ± 0.6 kcal/mol

reactant: CC(=O)CS(C)(=O)=O
product: CC(=O)C=S(C)(=O)O
barrier: 59.2 ± 0.6 kcal/mol
reaction energy: 35.6 ± 0.6 kcal/mol

reactant: CC(=O)CS(C)(=O)=O
product: C=S1(=O)CC(C)(O)O1
barrier: 62.8 ± 0.6 kcal/mol
reaction energy: 54.0 ± 0.6 kcal/mol

reactant: CC(=O)CS(C)(=O)=O
product: C=S(=O)(O)CC(C)=O
barrier: 64.8 ± 0.6 kcal/mol
reaction energy: 44.9 ± 0.6 kcal/mol

reactant: CC(=O)CS(C)(=O)=O
product: C=C=O.C=S(C)(=O)O
barrier: 72.2 ± 0.6 kcal/mol
reaction energy: 73.4 ± 0.6 kcal/mol

reactant: CC(=O)CS(C)(=O)=O
product: C=C(O)CS(C)(=O)=O
barrier: 73.2 ± 0.6 kcal/mol
reaction energy: 8.9 ± 0.6 kcal/mol

reactant: CNOC(O)O.NC1=C(F)CP1
product: CNO[C@H](O)O[C@@]1(F)CP[C@@H]1N
barrier: 56.7 ± 0.8 kcal/mol
reaction energy: -17.5 ± 0.8 kcal/mol

reactant: CNOC(O)O.NC1=C(F)CP1
product: CNOC(O)OPC/C(F)=C/N
barrier: 57.4 ± 0.8 kcal/mol
reaction energy: -23.6 ± 0.8 kcal/mol

reactant: C=C=NC#N.O=C1SC12CC2
product: N#C/N=C1\CSC2(CC2)C1=O
barrier: 23.6 ± 0.8 kcal/mol
reaction energy: -59.1 ± 0.8 kcal/mol